Easiest reactions found, calculated (electronic energies, gas phase; products apart; ±1.7 kJ/mol)

{"reactant": "COC(C)(CCO)C(C)=O", "reactions_kj_mol": [{"product": "CO[C@@]1(C)CCO[C@]1(C)O", "barrier": 163, "reaction_energy": -27}, {"product": "C.COC1(C)CCOC1=O", "barrier": 306, "reaction_energy": -30, "type": "loss of methane"}, {"product": "C=O.COC(C)(C)C(C)=O", "barrier": 400, "reaction_energy": 74, "type": "loss of formaldehyde"}]}